Lowest calculated barriers found (gas phase, no zero-point energy; products apart; closed-shell steps only; from a machine-learned potential)

{
  "reactant": "CC#CCNC(=O)[C@H](N)[C@H]1CO1",
  "reactions_kcal_mol": [
    {
      "product": "CC#CCNC(=O)C(N)C(C)=O",
      "barrier": 60.4,
      "reaction_energy": -29.2,
      "error": 2.2
    }
  ]
}

* * *

{
  "reactant": "NCC(N)C(=O)NCC=O",
  "reactions_kcal_mol": [
    {
      "product": "NC[C@H](N)C1=NC[C@@H](O)O1",
      "barrier": 51.2,
      "reaction_energy": 7.2,
      "error": 0.7
    },
    {
      "product": "NC/C(N)=C(\\O)NCC=O",
      "barrier": 55.0,
      "reaction_energy": 22.1,
      "error": 0.7
    },
    {
      "product": "C=N.N/C=C(/O)NCC=O",
      "barrier": 56.0,
      "reaction_energy": 52.1,
      "error": 0.7
    },
    {
      "product": "NC/C(N)=C1/NCC(O)O1",
      "barrier": 58.8,
      "reaction_energy": 18.3,
      "error": 0.7
    },
    {
      "product": "NC[C@H]1N[C@]1(O)NCC=O",
      "barrier": 64.9,
      "reaction_energy": 38.2,
      "error": 0.7
    },
    {
      "product": "NCC(N)C(=O)N/C=C/O",
      "barrier": 71.0,
      "reaction_energy": 8.7,
      "error": 0.7,
      "type": "[1,3] hydrogen shift"
    },
    {
      "product": "N.N/C=C/C(=O)NCC=O",
      "barrier": 84.1,
      "reaction_energy": 7.9,
      "error": 0.7,
      "type": "loss of ammonia"
    },
    {
      "product": "C=C=O.N=C(O)C(N)CN",
      "barrier": 89.9,
      "reaction_energy": 29.7,
      "error": 0.7,
      "type": "loss of ketene"
    },
    {
      "product": "NCCN.O=C=NCC=O",
      "barrier": 90.2,
      "reaction_energy": 23.0,
      "error": 0.7
    }
  ]
}